CO[N+](=O)[O-] with 11 partners: lowest calculated barriers found (gas phase, no zero-point energy; relative to the pair in contact; products in contact; closed-shell steps only; ±0.6 kcal/mol)

hydroperoxide ion: CO.O=[N+]([O-])O[O-], barrier 3.1 kcal/mol, ΔE -30.3 kcal/mol
amide ion: C=O.N.O=N[O-], barrier 3.7 kcal/mol, ΔE -74.8 kcal/mol
cyanomethanide: CCC#N.O=[N+]([O-])[O-], barrier 10.1 kcal/mol, ΔE -58.4 kcal/mol
acetylium: COC(C)=O.O=[N+]=O, barrier 11.7 kcal/mol, ΔE -9.2 kcal/mol
acetate: COC(C)=O.O=[N+]([O-])[O-], barrier 13.6 kcal/mol, ΔE -13.4 kcal/mol
azide ion: CN=[N+]=[N-].O=[N+]([O-])[O-], barrier 14.7 kcal/mol, ΔE -14.5 kcal/mol
chloride: CCl.O=[N+]([O-])[O-], barrier 14.7 kcal/mol, ΔE -3.5 kcal/mol
nitrite: CON=O.O=[N+]([O-])[O-], barrier 15.4 kcal/mol, ΔE -11.9 kcal/mol
bromide: CBr.O=[N+]([O-])[O-], barrier 16.9 kcal/mol, ΔE +3.0 kcal/mol
methoxymethyl cation: COC=[OH+].CON=O, barrier 43.8 kcal/mol, ΔE -52.5 kcal/mol
nitronium: CO[N+](=O)O[O-].N#[O+], barrier 47.2 kcal/mol, ΔE +37.6 kcal/mol